Computed activation energies (gas phase, electronic energies; relative to separate molecules; closed-shell steps only; from a machine-learned potential)

**CSCCBr.FB(F)F**
* C[SH+]C(CBr)[B-](F)(F)F, barrier 238 ± 3 kJ/mol
* F.FB(F)CSCCBr, barrier 262 ± 3 kJ/mol
* CSCC(Br)B(F)F.F, barrier 276 ± 3 kJ/mol

* * *

**CC(Br)C#N.FB(F)F**
* CC(Br)/C(F)=N/B(F)F, barrier 140 ± 3 kJ/mol
* CC1C(Br)=[N+]1[B-](F)(F)F, barrier 268 ± 9 kJ/mol
* F.N#CC(Br)CB(F)F, barrier 273 ± 3 kJ/mol

* * *

**CCBr.FB(F)F**
* CCF.FB(F)Br, barrier 232 ± 2 kJ/mol
* F.FB(F)CCBr, barrier 256 ± 2 kJ/mol
* CC(Br)B(F)F.F, barrier 268 ± 2 kJ/mol
* CC(F)Br.FBF, barrier 396 ± 2 kJ/mol

* * *

**CC(Br)CCO.FB(F)F**
* F.OCCC(Br)CB(F)F, barrier 275 ± 3 kJ/mol
* CC(Br)C/C=[O+]\[B-](F)(F)F.[H][H], barrier 385 ± 3 kJ/mol

* * *

**ClCCBr.FB(F)F**
* FB(F)Cl.FCCBr, barrier 249 ± 3 kJ/mol
* F.FB(F)C(Br)CCl, barrier 284 ± 2 kJ/mol
* F.FB(F)C(Cl)CBr, barrier 286 ± 2 kJ/mol

* * *

**C[Si](C)(C)CCBr.FB(F)F**
* CB(F)F.C[Si](C)(F)CCBr, barrier 166 ± 3 kJ/mol
* C[Si](C)(C)F.FB(F)CCBr, barrier 174 ± 3 kJ/mol
* C[Si](C)(CCBr)CB(F)F.F, barrier 223 ± 3 kJ/mol

* * *

**C1=CCC=C1.CC(Br)CO**
* C1=CCCC1.CC(Br)C=O, barrier 167 ± 3 kJ/mol
* C[C@H](Br)CO[C@H]1C=CCC1, barrier 210 ± 3 kJ/mol
* OC[C@H](Br)C[C@@H]1C=CCC1, barrier 256 ± 3 kJ/mol

* * *

**C1=CCC=C1.CC(Br)c1ccc(C#N)cc1**
* C[C@H](Br)C1=C[C@@H]2C(C#N)=C[C@H]1[C@@H]1CC=C[C@@H]12, barrier 131 ± 5 kJ/mol
* C[C@H](Br)[C@@]12C=C[C@@](C#N)(C=C1)[C@@H]1CC=C[C@@H]12, barrier 140 ± 5 kJ/mol

* * *

**C1=CCC=C1.CSC(C)Br**
* CS[C@H](C)[C@H]1C=C[C@@H](Br)C1, barrier 184 ± 3 kJ/mol
* CS[C@](C)(Br)[C@@H]1C=CCC1, barrier 214 ± 3 kJ/mol
* CS[C@H](Br)C[C@@H]1C=CCC1, barrier 230 ± 3 kJ/mol
* CS[C@H](Br)C[C@H]1C=CCC1, barrier 245 ± 3 kJ/mol
* CSC(C)(Br)C1CC=CC1, barrier 332 ± 4 kJ/mol

* * *

**C1=CCC=C1.SCCBr**
* BrCCSC1C=CCC1, barrier 133 ± 3 kJ/mol
* SC[C@H](Br)[C@@H]1C=CCC1, barrier 219 ± 3 kJ/mol
* SC[C@H](Br)[C@H]1C=CCC1, barrier 237 ± 3 kJ/mol

* * *

**C1=CCC=C1.CC(Br)C#N**
* C[C@H](Br)C1=N[C@@H]2C=C[C@H]1C2, barrier 96 ± 3 kJ/mol
* CC(Br)=C=NC1C=CCC1, barrier 161 ± 3 kJ/mol
* C[C@](Br)(C#N)[C@H]1C=CCC1, barrier 190 ± 3 kJ/mol
* N#C[C@H](Br)C[C@H]1C=CCC1, barrier 227 ± 3 kJ/mol

* * *

**C1=CCC=C1.O=C(O)CCCBr**
* O=C(CCCBr)OC1C=CCC1, barrier 141 ± 4 kJ/mol
* O/C(=C/CCBr)OC1CC=CC1, barrier 217 ± 4 kJ/mol
* O=C(O)[C@H](CCBr)[C@@H]1C=CCC1, barrier 225 ± 9 kJ/mol
* O=C(O)CC[C@H](Br)[C@@H]1C=CCC1, barrier 227 ± 4 kJ/mol
* O=C(O)CC[C@H](Br)[C@H]1C=CCC1, barrier 234 ± 9 kJ/mol
* O=C(O)[C@H](CCBr)[C@H]1C=CCC1, barrier 342 ± 4 kJ/mol
* O=C(O)CC(CBr)C1CC=CC1, barrier 369 ± 4 kJ/mol